Easiest reactions found, calculated (gas phase, no zero-point energy; reactants and products apart; closed-shell steps only; machine-learned potential)

CN1CC(=O)C(N)(S)O1
* CN1CC(=O)C([NH3+])([S-])O1, activation energy 1.48 ± 0.03 eV, energy change 0.82 ± 0.03 eV  ([1,3] hydrogen shift)
* CN(O)CC(=O)C(N)=S, activation energy 1.54 ± 0.03 eV, energy change -0.31 ± 0.03 eV
* CN1C[C@@]2(O)S[C@@]2(N)O1, activation energy 1.76 ± 0.03 eV, energy change 0.52 ± 0.03 eV
* CN1CC(=O)C(=N)O1.S, activation energy 1.92 ± 0.03 eV, energy change 0.68 ± 0.03 eV  (loss of hydrogen sulfide)
* C=NCC(=O)C(N)(O)S, activation energy 2.41 ± 0.03 eV, energy change -1.08 ± 0.03 eV
N#CC[N+]#N
* N#[N+]C=C=N, activation energy 3.16 ± 0.03 eV, energy change -0.15 ± 0.02 eV
O=[N+]([O-])/C=C/C1CO1.[CH2-][S+](C)C
* C=O.CSC.O=N/C=C/C1CO1, activation energy 1.26 ± 0.04 eV, energy change -1.70 ± 0.04 eV  (loss of formaldehyde)